Computed reactions, easiest found (gas phase, no zero-point energy; relative to separate molecules; closed-shell steps only)

CC/C(=C/C(C)N=O)[SiH2]C
1. CCC1=CC(C)[NH+]([O-])[SiH]1C; activation energy 26.6 ± 0.7 kcal/mol, energy change -16.7 ± 0.7 kcal/mol
2. CCC1=C[C@@H](C)NO[Si@@H]1C; activation energy 31.3 ± 0.7 kcal/mol, energy change -51.6 ± 0.7 kcal/mol
3. CC/C(=C/C(C)=[NH+]\[O-])[SiH2]C; activation energy 42.6 ± 0.7 kcal/mol, energy change -10.5 ± 0.7 kcal/mol  ([1,2] hydrogen shift)
4. CCC1=C[C@@H](C)N(O)[Si@@H]1C; activation energy 51.9 ± 2.1 kcal/mol, energy change -37.0 ± 0.7 kcal/mol
5. C/C=C(/[SiH2]C)[C@@H]1[C@@H](C)N1O; activation energy 60.5 ± 0.7 kcal/mol, energy change 4.5 ± 0.7 kcal/mol


C=CC=C=NC.CC1=C(Cl)C1=S
1. C[N+]#C/C=C\CC1(Cl)C(C)=C1[S-]; activation energy 11.6 ± 0.8 kcal/mol, energy change -2.6 ± 0.9 kcal/mol  (addition)
2. C/N=C1\C=CC[C@@]2(Cl)C(=S)[C@@]12C; activation energy 13.1 ± 0.8 kcal/mol, energy change -54.7 ± 0.8 kcal/mol  ([4+2] cycloaddition)
3. C=C/C=C1\N(C)C1(C)C(Cl)=C=S; activation energy 26.1 ± 0.9 kcal/mol, energy change -21.4 ± 0.8 kcal/mol
4. C/N=C1\C=CCSC12C(C)=C2Cl; activation energy 27.1 ± 0.9 kcal/mol, energy change -37.6 ± 0.8 kcal/mol  ([4+2] cycloaddition)


C=CC(CC)/C(F)=C(\C)N
1. CC[C@@H]1[C@H](C)[C@@]1(F)C(C)=N; activation energy 63.3 ± 0.7 kcal/mol, energy change 1.1 ± 0.7 kcal/mol